Calculated reactions (gas phase, no zero-point energy; relative to the pair in contact; machine-learned potential)

reactant: N#Cc1ccc([C:1]2=C[CH2:2]2)cc1.[Cl-:3]
product: N#Cc1ccc(/[C-:1]=C/[CH2:2][Cl:3])cc1
bonds: broken C1-C2; formed C2-Cl3
barrier: 31.0 ± 0.9 kcal/mol

reactant: N#Cc1ccc(C2=[CH:1][CH2:2]2)cc1.[Cl-:3]
product: N#Cc1ccc(C([CH-:1][Cl:3])=[CH2:2])cc1
bonds: broken C1-C2; formed C1-Cl3
barrier: 32.9 ± 0.9 kcal/mol

reactant: N#Cc1ccc([C:1]2=C[CH2:2]2)cc1.[Cl-:3]
product: N#Cc1ccc([C-:1](C=[CH2:2])[Cl:3])cc1
bonds: broken C1-C2; formed C1-Cl3
barrier: 36.3 ± 0.9 kcal/mol

reactant: N#Cc1cc[c:2]([C:1]2=CC2)cc1.[Cl-:3]
product: C1=[C-:1]C1.N#Cc1cc[c:2]([Cl:3])cc1
bonds: broken C1-C2; formed C2-Cl3
barrier: 82.4 ± 0.8 kcal/mol

* * *

reactant: Nc1ccc([C:1]2=C[CH2:2]2)cc1.[Cl-:3]
product: Nc1ccc([C-:1](C=[CH2:2])[Cl:3])cc1
bonds: broken C1-C2; formed C1-Cl3
barrier: 41.0 ± 0.8 kcal/mol

reactant: Nc1ccc([C:1]2=C[CH2:2]2)cc1.[Cl-:3]
product: Nc1ccc(/[C-:1]=C\[CH2:2][Cl:3])cc1
bonds: broken C1-C2; formed C2-Cl3
barrier: 43.2 ± 0.8 kcal/mol

reactant: Nc1cc[c:2]([C:1]2=CC2)cc1.[Cl-:3]
product: C1=[C-:1]C1.Nc1cc[c:2]([Cl:3])cc1
bonds: broken C1-C2; formed C2-Cl3
barrier: 94.1 ± 0.8 kcal/mol

* * *

reactant: BrC1=[CH:1]C1.[Cl-:2]
product: Br[C-]1C[CH:1]1[Cl:2]
bonds: formed C1-Cl2
barrier: 21.7 ± 0.3 kcal/mol

reactant: Br[C:1]1=C[CH2:2]1.[Cl-:3]
product: Br/[C-:1]=C/[CH2:2][Cl:3]
bonds: broken C1-C2; formed C2-Cl3
barrier: 26.1 ± 0.4 kcal/mol

reactant: [CH:1]1=[C:2]([Br:4])[CH2:3]1.[Cl-:5]
product: [Br-:4].[CH:1](=[C:2]=[CH2:3])[Cl:5]
bonds: broken C1-C3, C2-Br4; formed C1-Cl5
barrier: 27.7 ± 0.4 kcal/mol

reactant: [CH:1]1=[C:2]([Br:4])[CH2:3]1.[Cl-:5]
product: [Br-:4].[CH:1]#[C:2][CH2:3][Cl:5]
bonds: broken C1-C3, C2-Br4; formed C3-Cl5
barrier: 34.6 ± 0.6 kcal/mol

reactant: Br[C:1]1=C[CH2:2]1.[Cl-:3]
product: Br/[C:1](=C\[CH2-:2])[Cl:3]
bonds: broken C1-C2; formed C1-Cl3
barrier: 45.2 ± 0.3 kcal/mol

* * *

reactant: C1=[C:1]([SH:3])[CH2:2]1.[Cl-]
product: C(=[C:1]=[S:3])[CH3:2].[Cl-]
bonds: broken C1-C2, S3-H4; formed C2-H4
barrier: 21.9 ± 0.4 kcal/mol

reactant: SC1=[CH:1][CH2:2]1.[Cl-:3]
product: S/C(=[CH:1]\[Cl:3])[CH2-:2]
bonds: broken C1-C2; formed C1-Cl3
barrier: 39.4 ± 0.3 kcal/mol

reactant: S[C:1]1=C[CH2:2]1.[Cl-:3]
product: S/[C:1](=C\[CH2-:2])[Cl:3]
bonds: broken C1-C2; formed C1-Cl3
barrier: 46.6 ± 0.4 kcal/mol

* * *

reactant: C1=C([CH:1]2C[CH2:2]2)C1.[Cl-:3]
product: C1=C([CH-:1]C[CH2:2][Cl:3])C1
bonds: broken C1-C2; formed C2-Cl3
barrier: 33.8 ± 0.5 kcal/mol

reactant: C1CC1C1=[CH:1][CH2:2]1.[Cl-:3]
product: C1CC1/C(=[CH:1]\[Cl:3])[CH2-:2]
bonds: broken C1-C2; formed C1-Cl3
barrier: 37.5 ± 0.5 kcal/mol

reactant: C1=[C:1](C2CC2)[CH2:2]1.[Cl-:3]
product: C(=[C:1](/C1CC1)[Cl:3])/[CH2-:2]
bonds: broken C1-C2; formed C1-Cl3
barrier: 43.5 ± 0.5 kcal/mol

reactant: C1C([CH:2]2C[CH2:3]2)=[CH:1]1.[Cl-:4]
product: C1/C(=[CH:2]/C[CH2-:3])[CH:1]1[Cl:4]
bonds: broken C2-C3; formed C1-Cl4
barrier: 51.5 ± 0.5 kcal/mol

* * *

reactant: CS(=O)(=O)C1=[CH:1][CH2:2]1.[Cl-:3]
product: CS(=O)(=O)/C(=[CH:1]\[Cl:3])[CH2-:2]
bonds: broken C1-C2; formed C1-Cl3
barrier: 29.9 ± 0.6 kcal/mol

reactant: CS(=O)(=O)[C:1]1=C[CH2:2]1.[Cl-:3]
product: CS(=O)([O-])=[C:1]=C[CH2:2][Cl:3]
bonds: broken C1-C2; formed C2-Cl3
barrier: 30.6 ± 0.6 kcal/mol

reactant: O=[S:1](=O)(C1=CC1)[CH3:2].[Cl-:3]
product: O=[S:1]([O-])C1=CC1.[CH3:2][Cl:3]
bonds: broken S1-C2; formed C2-Cl3
barrier: 36.8 ± 0.6 kcal/mol

reactant: C[S:2](=O)(=O)[C:1]1=CC1.[Cl-:3]
product: C1=[C:1]([Cl:3])C1.C[S:2](=O)[O-]
bonds: broken C1-S2; formed C1-Cl3
barrier: 37.5 ± 0.8 kcal/mol

* * *

reactant: C1=[C:1](c2ccco2)[CH2:2]1.[Cl-:3]
product: C(=[C-:1]\c1ccco1)/[CH2:2][Cl:3]
bonds: broken C1-C2; formed C2-Cl3
barrier: 30.6 ± 0.7 kcal/mol

reactant: [Cl-:3].c1coc(C2=[CH:1][CH2:2]2)c1
product: c1coc(/C(=[CH:1]\[Cl:3])[CH2-:2])c1
bonds: broken C1-C2; formed C1-Cl3
barrier: 33.5 ± 0.6 kcal/mol

reactant: C1=[C:1](c2ccco2)[CH2:2]1.[Cl-:3]
product: C([C-:1](c1ccco1)[Cl:3])=[CH2:2]
bonds: broken C1-C2; formed C1-Cl3
barrier: 38.1 ± 0.7 kcal/mol

reactant: C1=C([c:1]2ccc[o:2]2)C1.[Cl-:3]
product: C1=C(/[C:1](=C\C=C/[O-:2])[Cl:3])C1
bonds: broken C1-O2; formed C1-Cl3
barrier: 54.0 ± 0.6 kcal/mol

* * *

reactant: CC(=O)C1=[CH:1]C1.[Cl-:2]
product: C/C([O-])=C1\C[CH:1]1[Cl:2]
bonds: formed C1-Cl2
barrier: 6.8 ± 0.5 kcal/mol

reactant: CC(=O)C1=[CH:1][CH2:2]1.[Cl-:3]
product: CC(=O)/C(=[CH:1]\[Cl:3])[CH2-:2]
bonds: broken C1-C2; formed C1-Cl3
barrier: 27.0 ± 0.5 kcal/mol

reactant: CC(=O)[C:1]1=C[CH2:2]1.[Cl-:3]
product: C/C([O-])=[C:1](/C=[CH2:2])[Cl:3]
bonds: broken C1-C2; formed C1-Cl3
barrier: 29.3 ± 0.5 kcal/mol

reactant: CC(=O)[C:1]1=C[CH2:2]1.[Cl-:3]
product: CC([O-])=[C:1]=C[CH2:2][Cl:3]
bonds: broken C1-C2; formed C2-Cl3
barrier: 29.6 ± 0.5 kcal/mol

reactant: CC(=O)C1=[CH:1][CH2:2]1.[Cl-:3]
product: CC(=O)C(=[CH-:1])[CH2:2][Cl:3]
bonds: broken C1-C2; formed C2-Cl3
barrier: 29.9 ± 0.5 kcal/mol

* * *

reactant: CC(C)(C)C1=[CH:1][CH2:2]1.[Cl-:3]
product: CC(C)(C)/C(=[CH:1]\[Cl:3])[CH2-:2]
bonds: broken C1-C2; formed C1-Cl3
barrier: 33.3 ± 0.6 kcal/mol

reactant: CC(C)(C)[C:1]1=C[CH2:2]1.[Cl-:3]
product: CC(C)(C)/[C-:1]=C/[CH2:2][Cl:3]
bonds: broken C1-C2; formed C2-Cl3
barrier: 36.8 ± 0.6 kcal/mol

reactant: CC(C)(C)[C:1]1=C[CH2:2]1.[Cl-:3]
product: CC(C)(C)/[C:1](=C\[CH2-:2])[Cl:3]
bonds: broken C1-C2; formed C1-Cl3
barrier: 40.1 ± 0.6 kcal/mol

* * *

reactant: C1C([OH:2])=[CH:1]1.[Cl-]
product: C1C(=[O:2])[CH2:1]1.[Cl-]
bonds: broken O2-H3; formed C1-H3
barrier: 27.8 ± 0.4 kcal/mol

reactant: OC1=[CH:1][CH2:2]1.[Cl-:3]
product: O/C(=[CH:1]\[Cl:3])[CH2-:2]
bonds: broken C1-C2; formed C1-Cl3
barrier: 34.1 ± 0.3 kcal/mol

reactant: OC1=[CH:1][CH2:2]1.[Cl-:3]
product: OC(=[CH-:1])[CH2:2][Cl:3]
bonds: broken C1-C2; formed C2-Cl3
barrier: 43.7 ± 0.4 kcal/mol

* * *

reactant: N#[C-:2].O=C(C1=CC1)[NH2:1]
product: N#[CH:2].[O-]C(C1=CC1)=[NH:1]
bonds: broken N1-H3; formed H3-C2
barrier: 9.2 ± 0.6 kcal/mol

reactant: N#[C-:3].NC(=O)C1=[CH:1][CH2:2]1
product: N#[C:3][CH-:1]C(C(N)=O)=[CH2:2]
bonds: broken C1-C2; formed C1-C3
barrier: 36.4 ± 0.6 kcal/mol

reactant: N#[C-:3].NC(=O)[C:1]1=C[CH2:2]1
product: N#[C:3]/[C:1](C=[CH2:2])=C(\N)[O-]
bonds: broken C1-C2; formed C1-C3
barrier: 39.6 ± 0.7 kcal/mol

* * *

reactant: FC1=[CH:1]C1.N#[C-:2]
product: FC1=[C-:1]C1.N#[CH:2]
bonds: broken C1-H3; formed H3-C2
barrier: 13.9 ± 0.4 kcal/mol

reactant: F[C:1]1=C[CH2:2]1.N#[C-:3]
product: N#[C:3][CH2:2]/C=[C-:1]/F
bonds: broken C1-C2; formed C2-C3
barrier: 28.9 ± 0.4 kcal/mol